Lowest calculated barriers found (gas phase, electronic energies; products apart; closed-shell steps only; ±0.6 kcal/mol)

CC(C)(CCBr)N=C=O
→ C=C(C)CCBr.N#CO: activation energy 56.4 kcal/mol, energy change 44.4 kcal/mol
→ CC(C)=CCBr.N#CO: activation energy 58.2 kcal/mol, energy change 42.8 kcal/mol
→ C=C(C)CCBr.N=C=O: activation energy 62.9 kcal/mol, energy change 19.8 kcal/mol  (loss of isocyanic acid)
→ CC(C)=CCBr.N=C=O: activation energy 66.8 kcal/mol, energy change 18.1 kcal/mol  (loss of isocyanic acid)
→ C=CBr.CC(C)=NC=O: activation energy 74.7 kcal/mol, energy change 41.6 kcal/mol
→ CC(=O)/N=C(/C)CCBr: activation energy 90.3 kcal/mol, energy change 8.9 kcal/mol  ([1,3] shift of a group)
→ CC1(CCBr)CC(O)=N1: activation energy 100.1 kcal/mol, energy change 22.8 kcal/mol


C=C(C)N=C=C1CCCCO1
→ C#CC.N#CC1CCCCO1: activation energy 49.0 kcal/mol, energy change 5.6 kcal/mol
→ C=CCCC(=O)/C=N/C(=C)C: activation energy 57.4 kcal/mol, energy change -13.5 kcal/mol
→ C=C(C)N=C=C=CCCCO: activation energy 86.1 kcal/mol, energy change 19.4 kcal/mol